Isomers by computed energy, kcal/mol (gas phase, electronic energies; best shapes found)

| isomer | energy |
|---|---|
| O=CCCC(O)O | 0.0 |
| OC1CCCOO1 | 58.1 ± 0.3 |
| OOC1CCCO1 | 61.3 ± 0.3 |
| O=CCCCOO | 69.3 ± 0.3 |
| O/C=C/CCOO | 77.9 ± 0.3 |

| isomer | energy |
|---|---|
| C=C(C)C(C)=C=C(C)N | 0.0 |
| CC#C/C(C)=C(\C)CN | 4.8 ± 0.6 |
| CC=C=C(C)C1(C)CN1 | 16.5 ± 0.6 |